[R]C1C=CC=CC=C1 ([1,5] hydrogen shift): calculated barriers against R (gas phase, no zero-point energy; lowest routes found)

R = dimethylphosphino: CP(C)C1C=CC=CC=C1 → CP(C)C1=CC=CCC=C1

| R | barrier (kJ/mol) | reaction energy (kJ/mol) |
|---|---|---|
| dimethylamino | 147 ± 3 | -19 ± 3 |
| formyl | 149 ± 2 | -24 ± 2 |
| methoxy | 150 ± 2 | -18 ± 2 |
| propynyl | 150 ± 2 | -16 ± 2 |
| nitro | 152 ± 3 | -6 ± 3 |
| dimethylphosphino | 154 ± 3 | -6 ± 3 |
| phenoxy | 157 ± 2 | -3 ± 2 |
| silyl | 158 ± 2 | -7 ± 2 |
| isopropyl | 159 ± 2 | -5 ± 2 |
| ethyl | 160 ± 2 | -4 ± 2 |
| cyclobutyl | 162 ± 2 | -3 ± 2 |
| aminomethyl | 163 ± 3 | -3 ± 3 |
| hydroxymethyl | 164 ± 2 | -4 ± 2 |
| fluoromethyl | 164 ± 3 | 0 ± 3 |
| chloromethyl | 165 ± 3 | -2 ± 3 |